Isomers, calculated energies in eV (electronic energies, gas phase; best shapes found; ±0.03 eV)

| isomer | energy |
|---|---|
| C/C=C1\CCCC1CS | 0.00 |
| C=CC/C(=C/C)CCS | 0.80 |
| C=CC/C(=C/CS)CC | 0.83 |
| CC[C@]1(/C=C/S)C[C@@H]1C | 0.99 |